Calculated reaction path (electronic energies, gas phase; from a machine-learned potential, ±0.02 eV)

CC(=O)NN1CC1[SiH3] → C/C(O)=N\N1CC1[SiH3] ([1,3] hydrogen shift)

18
reactant, positions in Å
C 0.834 0.768 -0.971
N -0.450 0.810 -0.260
C 0.722 1.550 0.286
N -0.662 -0.395 0.495
C -1.390 -1.417 -0.102
C -1.352 -1.475 -1.603
O -1.971 -2.225 0.590
Si 1.603 0.979 1.835
H 0.822 1.269 -1.927
H 1.375 -0.168 -0.923
H 0.580 2.618 0.178
H -1.023 -0.189 1.418
H -1.703 -0.534 -2.024
H -1.981 -2.297 -1.928
H -0.333 -1.632 -1.951
H 0.644 0.845 2.949
H 2.300 -0.299 1.620
H 2.587 2.024 2.178

18
transition state, 1.82 eV above the reactant
C 0.611 1.078 -1.015
N -0.657 1.059 -0.262
C 0.526 1.759 0.304
N -0.874 -0.166 0.412
C -1.106 -1.335 -0.131
C -0.970 -1.757 -1.545
O -1.464 -2.111 0.833
Si 1.424 1.028 1.772
H 0.570 1.656 -1.926
H 1.160 0.147 -1.064
H 0.397 2.834 0.283
H -1.284 -0.907 1.404
H -1.037 -0.902 -2.212
H -1.740 -2.483 -1.782
H 0.001 -2.234 -1.676
H 0.559 1.009 2.964
H 1.894 -0.335 1.465
H 2.592 1.891 2.036

18
product, 0.11 eV relative to the reactant
C 1.637 0.655 -1.026
N 0.200 0.510 -0.775
C 0.990 1.489 0.020
N -0.016 -0.655 0.029
C -1.105 -1.266 -0.228
C -2.155 -0.945 -1.229
O -1.383 -2.373 0.491
Si 1.294 1.166 1.834
H 1.879 1.085 -1.985
H 2.255 -0.171 -0.699
H 0.751 2.508 -0.261
H -0.647 -2.496 1.101
H -1.925 -0.012 -1.726
H -3.117 -0.883 -0.723
H -2.217 -1.753 -1.957
H 0.021 0.997 2.561
H 2.170 0.006 2.064
H 1.968 2.370 2.367

Changing bonds at start, saddle and product (Å; atoms numbered as listed): N4–H12 1.01, 1.31, 2.22; O7–H12 2.39, 1.34, 0.96


CSN1CC1C(C)=O → CS/N=C/C=C(/C)O

17
reactant, positions in Å
C -0.373 -0.168 1.965
N -1.058 -0.002 0.691
C 0.423 -0.187 0.713
S -1.940 -1.415 0.226
C -2.359 -0.875 -1.427
C 1.206 1.031 0.333
C 2.363 0.805 -0.601
O 0.913 2.122 0.765
H -0.495 -1.107 2.488
H -0.340 0.733 2.561
H 0.778 -1.145 0.356
H -2.923 0.052 -1.383
H -2.973 -1.660 -1.865
H -1.463 -0.743 -2.029
H 2.867 1.744 -0.806
H 3.063 0.098 -0.154
H 2.007 0.360 -1.530

17
transition state, 1.85 eV above the reactant
C -0.266 -0.259 0.601
N -1.336 -0.269 -0.255
C 1.045 -0.240 -0.068
S -2.563 -1.255 0.181
C -3.772 -0.788 -1.056
C 1.864 0.714 0.529
C 3.348 0.779 0.334
O 1.313 1.515 1.357
H -0.343 -0.840 1.531
H -0.020 0.857 1.077
H 1.294 -0.847 -0.923
H -4.274 0.132 -0.772
H -4.494 -1.598 -1.131
H -3.251 -0.660 -2.000
H 3.643 1.799 0.101
H 3.844 0.490 1.259
H 3.668 0.115 -0.464

17
product, -0.68 eV relative to the reactant
C -0.457 -0.155 0.397
N -1.298 -0.632 -0.452
C 0.834 0.322 -0.033
S -2.788 -1.146 0.159
C -3.513 -1.705 -1.378
C 1.773 0.847 0.777
C 3.096 1.345 0.313
O 1.645 0.996 2.123
H -0.716 -0.103 1.460
H 0.794 0.661 2.413
H 1.050 0.255 -1.089
H -3.559 -0.887 -2.090
H -4.520 -2.039 -1.138
H -2.943 -2.534 -1.789
H 3.197 2.405 0.547
H 3.892 0.818 0.838
H 3.210 1.200 -0.757

Bond lengths, start to saddle to product (Å; atoms in order): C1–H10 1.08, 1.24, 2.51; N2–C3 1.49, 2.39, 2.37; O8–H10 2.59, 1.51, 0.96